Calculated relative energies of isomers, kcal/mol (electronic energies, gas phase; best shapes found; from a machine-learned potential, ±0.6 kcal/mol)

CC(=O)C(C)N/N=C/O < C[C@@H](N=N)[C@@H](C)OC=O < C[C@H]1N=N[C@@H](O)O[C@@H]1C < C[C@@H](O)[C@@H](C)/N=N\C=O
0.0, 0.6, 7.7, 18.1

C/N=C(\CN)C(C)N < CNC(C)(C=N)CN < CN[C@]1(CN)C[C@H]1N < CN[C@]1([C@@H](C)N)CN1
0.0, 0.3, 11.8, 15.2

O=CCCBCC(=O)O < O=C(O)CB/C=C/CO < O[C@H]1CB(C[C@H]2CO2)O1 < O=C(O)CBCC1CO1
0.0, 6.1, 7.9, 20.1

C/C(=N/O)S(C)(=O)=O < CC(N=O)S(C)(=O)=O < C/C=[N+](/[O-])S(C)(=O)=O < CC(N=O)=S(C)(=O)O < C=S(=O)(O)C(C)N=O
0.0, 13.2, 13.6, 45.3, 58.6

N#CCc1ccon1 < C#C/C(CC#N)=N/O < C#CC(CC#N)N=O < C=C=NC=C=CN=O < O=NC1C=C=NC=C1 < C=C/N=C\C#CN=O
0.0, 46.3, 64.4, 90.7, 90.9, 93.0

CB(Br)c1ccc(Cl)cc1 < Clc1ccc(BCBr)cc1 < Cl[C@@]12[C@H]3[C@@H]1C(BCBr)=C[C@H]32
0.0, 34.3, 106.7